Calculated reaction path (gas phase, no zero-point energy; from a machine-learned potential, ±2 kJ/mol)

CC1=CC(C)S1 → C/C=C/C(C)=S (ring opening)

Start (Å)
C -1.47 -0.90 -1.83
C -0.48 -0.30 -0.90
C -0.50 0.69 -0.00
C 0.92 0.64 0.50
C 1.12 0.31 1.96
S 1.21 -0.79 -0.66
H -2.40 -0.35 -1.79
H -1.09 -0.87 -2.86
H -1.66 -1.94 -1.58
H -1.30 1.37 0.29
H 1.52 1.48 0.18
H 0.54 -0.57 2.23
H 2.17 0.11 2.17
H 0.80 1.15 2.58

Saddle point (Å), 107 kJ/mol above the start
C 0.72 0.77 2.32
C 0.31 0.66 0.89
C 0.03 -0.48 0.18
C 0.04 -0.20 -1.22
C -0.93 -0.80 -2.17
S 0.10 2.01 -0.14
H -0.02 1.31 2.90
H 1.65 1.33 2.38
H 0.87 -0.21 2.76
H -0.22 -1.45 0.58
H 0.93 0.27 -1.62
H -1.79 -0.14 -2.27
H -1.30 -1.74 -1.78
H -0.50 -0.95 -3.16

Product (Å), -14 kJ/mol from the start
C 0.86 0.73 2.20
C 0.61 1.03 0.75
C -0.05 -0.06 0.02
C -0.34 -0.05 -1.28
C -1.02 -1.17 -2.00
S 1.05 2.45 0.08
H -0.10 0.54 2.70
H 1.37 1.55 2.69
H 1.45 -0.18 2.30
H -0.30 -0.94 0.61
H -0.07 0.84 -1.85
H -1.95 -0.82 -2.44
H -1.23 -2.00 -1.33
H -0.40 -1.52 -2.82

Bond lengths, start to saddle to product (Å; atoms in order): C4-S6 1.86, 2.45, 3.17


O=C(O)N1OCC1Cl → ClC1CON1.O=C=O (loss of carbon dioxide)

Start (Å)
O -1.84 1.02 -0.97
C -0.72 1.24 -0.59
O -0.22 2.42 -0.25
N 0.24 0.24 -0.54
O 1.25 0.36 0.51
C 1.03 -1.03 0.86
C -0.16 -1.09 -0.09
Cl -0.11 -2.34 -1.33
H -0.93 3.06 -0.38
H 1.87 -1.65 0.55
H 0.81 -1.14 1.92
H -1.15 -1.11 0.35

Saddle point (Å), 160 kJ/mol above the start
O -2.12 1.26 0.75
C -1.28 1.44 -0.07
O -1.05 2.19 -1.08
N 0.01 0.57 -0.20
O 0.85 0.46 0.97
C 0.96 -0.97 0.79
C -0.14 -0.90 -0.26
Cl 0.17 -1.60 -1.84
H 0.04 1.46 -1.10
H 1.93 -1.25 0.39
H 0.73 -1.51 1.70
H -1.12 -1.19 0.07

Product (Å), -35 kJ/mol from the start
O -1.98 0.86 1.14
C -1.61 1.91 0.81
O -1.28 2.98 0.50
N 0.15 0.42 -0.95
O 0.92 0.60 0.30
C 0.64 -0.77 0.68
C -0.03 -1.01 -0.65
Cl 0.86 -2.10 -1.74
H 0.83 0.54 -1.69
H 1.56 -1.34 0.85
H -0.02 -0.82 1.54
H -1.06 -1.33 -0.67

Changing bonds at start, saddle and product (Å; atoms numbered as listed): C2-N4 1.39, 1.57, 2.90; O3-H9 0.96, 1.31, 3.90; N4-H9 3.06, 1.26, 1.02